Ring closure (ring of 6): 6 computed examples (gas phase, no zero-point energy; from a machine-learned potential, ±0.8 kcal/mol)

(barrier; kcal/mol)
- C=C(N)/C=C(/C)C(=C=O)CC → CCC1=C(C)C=C(N)CC1=O: 4.9
- N#CC1=CC(CO)C(C2=CCC2)=C[CH+]1 → N#CC1=C[C@H]2C[OH+][C@H]3CCC3=C2C=C1: 9.1
- C=N/C(C)=C(/F)C(=O)N(C)C → CC1=NCOC(N(C)C)=C1F: 14.2
- C=N/C(C)=C(/F)C(=O)N(C)C → CC1=NC[N+](C)(C)C([O-])=C1F: 19.5
- C=N/N=C(/ONO)C(=C)C → CC1=C(ONO)N=NCC1: 33.5
- C=CC#CC(Br)=C=O → O=C1CC=C=C=C1Br: 49.1